Computed reactions and their energies (gas phase, no zero-point energy; products apart; from a machine-learned potential, ±2 kJ/mol)

CCC(Cl)CC(C)C

| product | reaction energy (kJ/mol) |
|---|---|
| C/C=C/CC(C)C.Cl | 82 |
| CCCC(Cl)C(C)C | 3 |

C=C(C)SN(C)[SiH2]C

| product | reaction energy (kJ/mol) |
|---|---|
| C=N[SiH2]C.CC(C)=S | 63 |
| C/N=[SiH]\C.CC(C)=S | 134 |
| C=C(C)S[SiH](C)NC | -135 |